[R]CC[N+](C)(C)[O-] (loss of hydroxide): calculated barriers for 14 substituents R (gas phase, electronic energies; products in contact; lowest routes found)

R = dimethylphosphino: CP(C)CC[N+](C)(C)[O-] → C=[N+](C)CCP(C)C.[OH-]

| R | barrier (eV) | reaction energy (eV) |
|---|---|---|
| H | 1.83 ± 0.02 | 0.78 ± 0.02 |
| ethyl | 1.85 ± 0.02 | 0.80 ± 0.02 |
| dimethylphosphino | 1.85 ± 0.03 | 0.81 ± 0.03 |
| propargyl | 1.87 ± 0.03 | 0.82 ± 0.03 |
| bromo | 1.87 ± 0.02 | 0.76 ± 0.02 |
| phenyl | 1.87 ± 0.04 | 0.53 ± 0.04 |
| amino | 1.88 ± 0.02 | 0.80 ± 0.02 |
| methoxymethyl | 1.89 ± 0.03 | 0.86 ± 0.03 |
| carboxymethyl | 1.90 ± 0.03 | 0.87 ± 0.03 |
| methylthio | 1.90 ± 0.02 | 0.86 ± 0.02 |
| acetoxy | 1.95 ± 0.03 | 0.86 ± 0.03 |
| methylsulfinyl | 2.04 ± 0.03 | 0.94 ± 0.03 |
| hydroxy | 2.17 ± 0.02 | 1.08 ± 0.02 |
| dihydroxyboryl | 2.21 ± 0.03 | 1.17 ± 0.03 |